Isomers, calculated energies in kJ/mol (gas phase, electronic energies; best shapes found)

isomer,energy
C=C(O)/C=C/C(=C)SS,0
CC(=O)C1C=C(SS)C1,2 ± 3
C=C(O)C1C=C(SS)C1,45 ± 3
C=C(O)C1CC(=S=S)C1,49 ± 3
O[C@@H]1C[C@H]2C(SS)=C[C@@H]12,89 ± 3
C=C([O-])C1CC(=[S+]S)C1,240 ± 9

---

isomer,energy
CC(=O)[C@H]1OC(Cl)=N[C@@H]1F,0
C[C@@H]1OC(Cl)=N[C@H](F)C1=O,30 ± 3
C=C1OC(Cl)=N[C@H](F)[C@@H]1O,54 ± 3
C[C@@]12OC(Cl)=N[C@H](F)[C@@H]1O2,72 ± 3

---

isomer,energy
CCC(C)(C)N(C)C=O,0
C/N=C/OCCC(C)C,67 ± 3
CN1COCCC1(C)C,68 ± 3
C=C(C)CCOCNC,137 ± 3
C=NC(C)(C)CCOC,138 ± 3

---

isomer,energy
C=C(C)C(=C)[O-],0
CC1=C([O-])CC1,26 ± 1
C=C([CH2-])C(C)=O,73 ± 1
C=C=C([O-])CC,74 ± 1
[CH-]=C(C)C(C)=O,99 ± 1
C=C(C)C[C-]=O,121 ± 1
[CH-]=C(O)C(=C)C,153 ± 1
[CH2-]C1(C)CC1=O,233 ± 1